Computed barriers for different R in [R]C(O)C=CC=O (gas phase, electronic energies; closed-shell steps only; lowest routes found)

R = ethyl: CCC(O)/C=C/C=O → CC[C@H]1O[C@H]1/C=C\O

R,barrier / kcal/mol,reaction energy / kcal/mol
H,34.3 ± 0.3,+15.1 ± 0.2
amino,50.0 ± 0.5,+13.6 ± 0.5
2-hydroxyethyl,51.0 ± 0.4,+16.3 ± 0.4
cyano,51.5 ± 0.6,+15.4 ± 0.6
ethyl,52.2 ± 0.3,+15.4 ± 0.3
methyl,52.2 ± 0.3,+15.3 ± 0.3
silyl,54.6 ± 0.5,+16.7 ± 0.5
difluoromethyl,54.9 ± 0.7,+16.3 ± 0.6
2-oxopropyl,55.2 ± 0.4,+17.2 ± 0.4
methylthio,55.3 ± 0.6,+18.0 ± 0.6